Calculated reactions and barriers (gas phase, electronic energies; reactants and products apart; closed-shell steps only)

C=NC1=CC(N)=N[O:1][CH2:2]1>>C=NC(/C=C(/N)N=[O:1])=[CH2:2]
broken O1-C2
Ea = 39.2 ± 0.7 kcal/mol; reaction energy +24.5 ± 0.6 kcal/mol

NC1=NOCC(N=[CH2:1])=[CH:2]1>>NC1=NOCC2=N[CH2:1][CH:2]12
formed C1-C2
Ea = 41.2 ± 0.6 kcal/mol; reaction energy +15.8 ± 0.6 kcal/mol

C=NC1=CC(N)=[N:1]O[CH2:2]1>>C=NC1=[CH:2]O[NH:1]C(N)=C1
broken C2-H3; formed N1-H3
Ea = 48.2 ± 0.6 kcal/mol; reaction energy +11.5 ± 0.6 kcal/mol

C=N[C:1]1=[CH:2]C(N)=NO[CH2:3]1>>C=N[C@@H:1]1[C@H:2]2C(N)=NO[C@@H:3]12
broken C3-H4; formed C1-H4, C2-C3
Ea = 65.9 ± 0.7 kcal/mol; reaction energy +9.2 ± 0.6 kcal/mol

NC1=[N:2]OCC(N=[CH2:1])=C1>>NC1=CC2=N[CH2:1][N:2]1OC2
formed C1-N2
Ea = 78.8 ± 0.8 kcal/mol; reaction energy +63.7 ± 0.7 kcal/mol

NC1=[N:3]OC[C:2](N=[CH2:1])=C1>>NC1=C[C:2]2(CO[NH:3]1)N=[CH:1]2
broken C1-H4; formed C1-C2, N3-H4
Ea = 89.2 ± 0.6 kcal/mol; reaction energy +30.4 ± 0.6 kcal/mol

C#C/[NH+]=[C:1](/C)O[B-:2](F)(F)[F:3]>>C#CN[C:1](C)(O[B:2](F)F)[F:3]
broken B2-F3; formed C1-F3
Ea = 32.6 ± 0.7 kcal/mol; reaction energy +20.2 ± 0.7 kcal/mol

C/C(=[NH+]/[C:1]#[CH:2])O[B-:3](F)(F)[F:4]>>CC1=[NH+]/[C:1](=[CH:2]\[F:4])[B-:3](F)(F)O1
broken B3-F4; formed C1-B3, C2-F4
Ea = 59.7 ± 0.7 kcal/mol; reaction energy -1.9 ± 0.7 kcal/mol

C/C(O[B-](F)(F)F)=[NH+:1]/C#[CH:2]>>CC(O[B-](F)(F)F)=[N+:1]=C=[CH2:2]
broken N1-H3; formed C2-H3
Ea = 76.0 ± 0.7 kcal/mol; reaction energy -3.4 ± 0.7 kcal/mol

C#C/[NH+:4]=[C:2](/[CH3:1])[O:3][B-:5](F)(F)F>>C#C[N:4]=[C:2]=[O:3].F[B:5](F)F.[CH4:1]
broken C1-C2, O3-B5, N4-H6; formed C1-H6
Ea = 91.7 ± 0.7 kcal/mol; reaction energy +29.6 ± 0.7 kcal/mol

C#C/[NH+:2]=C(\O[B-:3](F)(F)[F:4])[CH3:1]>>C#C/[N:2]=C(\O[B:3](F)F)[CH3:1].[FH:4]
broken C1-H5, N2-H6, B3-F4; formed C1-H6, H5-F4
Ea = 92.0 ± 0.7 kcal/mol; reaction energy +30.3 ± 0.7 kcal/mol

C/C([SH:1])=[C:2]1\CP1.C[C:4](SCBr)=[CH2:3]>>CC(=[S:1])[C:2]1([C:4](C)(SCBr)[CH3:3])CP1
broken S1-H5; formed C2-C4, H5-C3
Ea = 22.1 ± 0.8 kcal/mol; reaction energy -27.8 ± 0.8 kcal/mol

C/C([SH:1])=[C:2]1\CP1.C[C:4](SCBr)=[CH2:3]>>CC(=[S:1])[C@:2]1([CH2:3][C@H:4](C)SCBr)CP1
broken S1-H5; formed C2-C3, H5-C4
Ea = 26.2 ± 0.9 kcal/mol; reaction energy -32.7 ± 0.9 kcal/mol

C/[C:1](S)=C1\C[PH:2]1.C[C:4](SCBr)=[CH2:3]>>C[C@@:1](S)(C1=[P:2]C1)[CH2:3][C@H:4](C)SCBr
broken P2-H5; formed C1-C3, H5-C4
Ea = 27.0 ± 0.8 kcal/mol; reaction energy -19.5 ± 0.8 kcal/mol

C/C(=C1\CP1)[SH:1].C[C:3](SCBr)=[CH2:2]>>C/C(=C1\CP1)[S:1][C:3](C)(SCBr)[CH3:2]
broken S1-H4; formed S1-C3, H4-C2
Ea = 39.4 ± 2.2 kcal/mol; reaction energy -20.5 ± 0.9 kcal/mol

C/C(S)=C1\C[PH:1]1.C[C:3](SCBr)=[CH2:2]>>C/C(S)=C1\C[P:1]1[CH2:2][CH:3](C)SCBr
broken P1-H4; formed P1-C2, H4-C3
Ea = 64.9 ± 0.9 kcal/mol; reaction energy -26.8 ± 0.9 kcal/mol

C1=[C:3]2CC[C:2]2([CH3:1])CCC1>>C1=[CH:3]\CC[C:2](=[CH2:1])CCC/1
broken C1-H4, C2-C3; formed C3-H4
Ea = 79.2 ± 0.4 kcal/mol; reaction energy -1.1 ± 0.4 kcal/mol